Calculated barriers (gas phase, no zero-point energy; relative to separate molecules; closed-shell steps only)

reactant: CCC[C@@H](C)[C@:1]1([CH3:2])NSC[O:3]1
product: CCCC(C)[C:1](NSC[OH:3])=[CH2:2]
bonds: broken C1-O3, C2-H4; formed O3-H4
barrier: 57.6 ± 0.8 kcal/mol

reactant: CCC[C@@H](C)[C@@]1(C)O[CH2:3][S:2][NH:1]1
product: CCC[C@@H](C)[C@@](C)(O[CH:3]=[S:2])[NH2:1]
bonds: broken N1-S2, C3-H4; formed N1-H4
barrier: 76.1 ± 0.8 kcal/mol

reactant: CCC[C@H](C)[C@:1]1([CH3:2])OCS[NH:3]1
product: CCCC(C)[C:1]1=[N:3]SCO1.[CH4:2]
bonds: broken C1-C2, N3-H4; formed C2-H4
barrier: 95.2 ± 0.8 kcal/mol

reactant: CCC[C@@H:1](C)[C@:2]1([CH3:3])NSCO1
product: CCC/[C:1](C)=[C:2]1\NSCO1.[CH4:3]
bonds: broken C1-H4, C2-C3; formed C3-H4
barrier: 105.6 ± 0.8 kcal/mol


reactant: C[C:3](SS)=[O:4].C[SiH2][CH:1]=C=[NH:2]
product: C[SiH2][C@H:1](C#[N:2])[C@@:3](C)(SS)[OH:4]
bonds: broken N2-H5; formed C1-C3, H5-O4
barrier: 18.8 ± 0.7 kcal/mol

reactant: C[C:3](SS)=[O:4].C[SiH2][CH:1]=C=[NH:2]
product: C[SiH2][C:1]#C[NH:2][C:3](C)(SS)[OH:4]
bonds: broken C1-H5; formed N2-C3, H5-O4
barrier: 37.1 ± 0.7 kcal/mol

reactant: C[C:3](SS)=[O:4].C[SiH2:1]C=[C:2]=N
product: C/[SiH:1]=C\[C:2](=N)[O:4][CH:3](C)SS
bonds: broken Si1-H5; formed C2-O4, H5-C3
barrier: 43.4 ± 0.7 kcal/mol

reactant: C[SiH2][CH:1]=[C:2]=N.SSC([CH3:3])=[O:4]
product: C[SiH2][CH:1]([CH:2]=N)[O:4]C(SS)=[CH2:3]
bonds: broken C3-H5; formed C1-O4, C2-H5
barrier: 58.3 ± 0.7 kcal/mol

reactant: C[C:2](SS)=[O:3].C[SiH2][CH:1]=C=N
product: C[SiH2][C:1](=C=N)[C:2](C)(SS)[OH:3]
bonds: broken C1-H4; formed C1-C2, H4-O3
barrier: 60.4 ± 0.7 kcal/mol


reactant: CCO[C:1](CC)([Cl:2])[CH2:3]OC
product: CCO/[C:1](CC)=[CH:3]/OC.[ClH:2]
bonds: broken C1-Cl2, C3-H4; formed Cl2-H4
barrier: 38.2 ± 0.7 kcal/mol

reactant: CCO[C:1](CC)([Cl:2])[CH2:3]OC
product: CCO[C@H:1](CC)[C@H:3](OC)[Cl:2]
bonds: broken C1-Cl2, C3-H4; formed C1-H4, Cl2-C3
barrier: 62.4 ± 0.7 kcal/mol

reactant: CC[C:3](COC)(O[CH2:2][CH3:1])[Cl:4]
product: CC[CH:3](COC)O[CH:2]=[CH2:1].[ClH:4]
bonds: broken C1-H5, C2-H6, C3-Cl4; formed C3-H6, Cl4-H5
barrier: 70.7 ± 0.7 kcal/mol

reactant: CCC(Cl)(COC)[O:3][CH2:2][CH3:1]
product: CCC(Cl)(COC)[OH:3].[CH2:1]=[CH2:2]
bonds: broken C1-H4, C2-O3; formed O3-H4
barrier: 72.4 ± 0.7 kcal/mol

reactant: CC[O:1][C:2](Cl)(CC)[CH2:3]OC
product: CC/[C:2](Cl)=[CH:3]\OC.CC[OH:1]
bonds: broken O1-C2, C3-H4; formed O1-H4
barrier: 76.5 ± 0.7 kcal/mol


reactant: C[CH:1](C(=C=[NH:3])ON)[NH:2]O
product: C/[CH:1]=C(\C#[N:3])ON.O[NH2:2]
bonds: broken C1-N2, N3-H4; formed N2-H4
barrier: 33.1 ± 0.7 kcal/mol

reactant: CC(N[OH:1])C(ON)=[C:2]=[NH:3]
product: CC1N[O:1][C:2]([NH2:3])=C1ON
bonds: broken O1-H4; formed O1-C2, N3-H4
barrier: 51.4 ± 0.6 kcal/mol

reactant: C[CH:1](C(=C=N)ON)[NH:2][OH:3]
product: C[C:1](C(=C=N)ON)=[NH:2].[OH2:3]
bonds: broken C1-H4, N2-O3; formed O3-H4
barrier: 64.0 ± 0.6 kcal/mol

reactant: CC(NO)[C:1](ON)=[C:2]=[NH:3]
product: C[C@H](NO)[C@@:1]1(ON)[CH:2]=[N:3]1
bonds: broken N3-H4; formed C1-N3, C2-H4
barrier: 65.0 ± 0.6 kcal/mol


reactant: C#CN(C)[CH:1]1[CH2:2][CH2:3][O:4]1
product: C#CN(C)[CH:1]=[CH2:2].[CH2:3]=[O:4]
bonds: broken C1-O4, C2-C3
barrier: 49.1 ± 0.6 kcal/mol

reactant: C#CN(C)[CH:1]1[CH2:2][CH2:3][O:4]1
product: C#CN(C)[CH:1]=[O:4].[CH2:2]=[CH2:3]
bonds: broken C1-C2, C3-O4
barrier: 53.1 ± 0.6 kcal/mol

reactant: C[N:2](C#[CH:1])[CH:3]1OC[CH2:4]1
product: C1O[CH:3]=[CH:4]1.C[N:2]=C=[CH2:1]
bonds: broken N2-C3, C4-H5; formed C1-H5
barrier: 53.2 ± 0.6 kcal/mol

reactant: CN(C#[CH:1])C1OC[CH2:2]1
product: CN1[C][CH2:1][C@H:2]2CO[C@@H]12
bonds: broken C2-H3; formed C1-C2, C1-H3
barrier: 57.1 ± 0.6 kcal/mol


reactant: C[S+](C)[CH2-:2].O=C/C=[CH:1]/F
product: C[S+](C)[CH2:2][CH:1](F)/C=C\[O-]
bonds: formed C1-C2
barrier: 5.6 ± 0.6 kcal/mol


reactant: CCC1(C)CO[SiH2:1][CH2:2][O:3]1
product: CC[C@@]1(C)CO[Si@H:1]([CH3:2])[O:3]1
bonds: broken Si1-H4, C2-O3; formed Si1-O3, C2-H4
barrier: 57.9 ± 0.7 kcal/mol

reactant: CC[C:1]1([CH3:2])CO[SiH2]C[O:3]1
product: CC[C:1](CO[SiH2]C[OH:3])=[CH2:2]
bonds: broken C1-O3, C2-H4; formed O3-H4
barrier: 68.8 ± 0.6 kcal/mol

reactant: C[CH2:1][C:2]1(C)CO[SiH2]C[O:3]1
product: C/[CH:1]=[C:2](/C)CO[SiH2]C[OH:3]
bonds: broken C1-H4, C2-O3; formed O3-H4
barrier: 69.8 ± 0.6 kcal/mol

reactant: CC[C:1]1(C)[CH2:2]O[SiH2]C[O:3]1
product: CC/[C:1](C)=[CH:2]/O[SiH2]C[OH:3]
bonds: broken C1-O3, C2-H4; formed O3-H4
barrier: 74.8 ± 0.6 kcal/mol

reactant: CC[C:1]1(C)[CH2:2]O[SiH2]C[O:3]1
product: CC/[C:1](C)=[CH:2]\O[SiH2]C[OH:3]
bonds: broken C1-O3, C2-H4; formed O3-H4
barrier: 75.0 ± 0.6 kcal/mol

reactant: CCC1(C)CO[SiH2:1]C[O:2]1
product: CCC1(C)CO[SiH-:1]C[OH+:2]1
bonds: broken Si1-H3; formed O2-H3
barrier: 75.5 ± 0.6 kcal/mol


reactant: C=[C:1]1[O:2][C@@H:3]1[C@:4]1(NC)C[C:5]1=C
product: C=[C:1]=[O:2].C=[C:5]1C[C:4](NC)=[CH:3]1
bonds: broken C1-C3, O2-C3, C4-C5; formed C3-C5
barrier: 27.5 ± 0.7 kcal/mol

reactant: C=C1[C@:4](NC)([C@@H:3]2C(=[CH2:1])[O:2]2)[CH2:5]1
product: C=C1[C:4](NC)=[CH:3]C(=[O:2])[CH2:1][CH2:5]1
bonds: broken O2-C3, C4-C5; formed C1-C5
barrier: 30.7 ± 2.1 kcal/mol

reactant: C=[C:1]1[O:2][C@@H:3]1[C@:4]1(NC)CC1=[CH2:5]
product: C=[C:1]([CH:3]=[O:2])[CH2:5]C1=[C:4](NC)C1
bonds: broken C1-O2, C3-C4; formed C1-C5
barrier: 60.3 ± 0.7 kcal/mol


reactant: C#Cc1n[c:2](Cl)o[cH:1]1.OCP[C:4](O)=[CH2:3]
product: C#CC1=N[C@@:2]2(Cl)O[C@@H:1]1[CH2:3][C@@:4]2(O)PCO
bonds: formed C1-C3, C2-C4
barrier: 24.3 ± 1.0 kcal/mol

reactant: Clc1nc([C:2]#[CH:1])co1.OCPC(=[CH2:3])[OH:4]
product: OCPC([CH2:3][C:2](c1coc(Cl)n1)=[CH2:1])=[O:4]
bonds: broken O4-H5; formed C1-H5, C2-C3
barrier: 25.7 ± 1.0 kcal/mol

reactant: Clc1nc([C:2]#[CH:1])co1.OCPC(=[CH2:3])[OH:4]
product: OCPC([CH2:3]/[CH:1]=[CH:2]/c1coc(Cl)n1)=[O:4]
bonds: broken O4-H5; formed C1-C3, C2-H5
barrier: 28.6 ± 1.0 kcal/mol

reactant: C#C[c:1]1nc(Cl)o[cH:2]1.OCPC(=[CH2:3])[OH:4]
product: C#C[C:1]1([CH2:3]C(PCO)=[O:4])N=C(Cl)O[CH2:2]1
bonds: broken O4-H5; formed C1-C3, C2-H5
barrier: 37.4 ± 1.0 kcal/mol


reactant: C=C(C)CC(=[CH2:1])[O:2]/[C:3](C)=[CH:4]/C
product: C=C(C)CC([CH3:1])=[O:2].C[C:3]#[C:4]C
bonds: broken O2-C3, C4-H5; formed C1-H5
barrier: 57.4 ± 0.4 kcal/mol

reactant: C=C(C)[CH2:1][C:2](=C)[O:3]/C(C)=[CH:4]/C
product: C=C(C)[CH:1]=[C:2]=C.CC(=[O:3])[CH2:4]C
bonds: broken C1-H5, C2-O3; formed C4-H5
barrier: 57.8 ± 0.4 kcal/mol

reactant: C/C=C(\C)OC([CH2:3][C:2](C)=[CH2:1])=[CH2:4]
product: C/C=C(\C)OC(=[CH2:3])[CH3:4].C[C:2]#[CH:1]
bonds: broken C1-H5, C2-C3; formed C4-H5
barrier: 71.8 ± 0.4 kcal/mol

reactant: C=C(C)CC(=C)[O:1]/[C:2](=C/C)[CH3:3]
product: C=C(C)CC(=C)[OH:1].CC=[C:2]=[CH2:3]
bonds: broken O1-C2, C3-H4; formed O1-H4
barrier: 79.2 ± 0.4 kcal/mol


reactant: CC[C@H](N[C@@:2](C)(N)[OH:3])[SH:1]
product: CCC(N[C:2](C)=[NH2+])[S-:1].[OH2:3]
bonds: broken S1-H4, C2-O3; formed O3-H4
barrier: 24.2 ± 0.6 kcal/mol

reactant: CC[C@@H](S)N[C@@:1](C)([NH2:2])[OH:3]
product: CCC(S)N[C:1](C)=[O:3].[NH3:2]
bonds: broken C1-N2, O3-H4; formed N2-H4
barrier: 39.2 ± 0.6 kcal/mol


reactant: N(N=[CH2:2])=[CH2:1]
product: N1=N[CH2:2][CH2:1]1
bonds: formed C1-C2
barrier: 44.1 ± 0.3 kcal/mol